Calculated reaction energies (gas phase, electronic energies; reactants and products apart; closed-shell steps only; ±0.5 kcal/mol)

CNCC(C)NC

| product | reaction energy (kcal/mol) | kind |
|---|---|---|
| CN[CH-]C(C)[NH2+]C | +64.1 | [1,3] hydrogen shift |
| C=CCNC.CN | +22.2 | loss of methylamine |
| C.C/N=C\CNC | +18.8 | loss of methane |

CN1NC12CN2.O=C/N=C1\CS1

| product | reaction energy (kcal/mol) | kind |
|---|---|---|
| CN1N[C@]12CN2[C@@]1(/N=C\O)CS1 | -26.1 | addition |